Computed barriers for different R in [R]C=CC=O with silane (addition) (gas phase, no zero-point energy; relative to separate molecules; lowest routes found; machine-learned potential)

R = trimethylsilyl: C[Si](C)(C)/C=C/C=O.[SiH4] → C[Si](C)(C)C/C=C\O[SiH3]

R,barrier / kcal/mol,reaction energy / kcal/mol
trimethylsilyl,25.7 ± 0.7,-42.6 ± 0.7
phenoxy,26.9 ± 0.9,-37.4 ± 0.8
hydroxy,27.1 ± 0.5,-33.5 ± 0.4
aminomethyl,27.3 ± 0.5,-39.6 ± 0.5
methyl,27.5 ± 0.5,-38.6 ± 0.4
H,27.6 ± 0.4,-42.8 ± 0.3
carboxymethyl,28.1 ± 0.7,-41.5 ± 0.6
4-pyridyl,28.2 ± 0.8,-38.5 ± 0.8
dihydroxyboryl,28.3 ± 0.6,-41.6 ± 0.6
acetyl,28.8 ± 0.6,-41.3 ± 0.6
dimethylphosphino,29.0 ± 0.6,-40.9 ± 0.6
ethynyl,29.4 ± 0.6,-38.5 ± 0.5
formyl,30.2 ± 0.6,-40.4 ± 0.5